Computed activation energies (gas phase, no zero-point energy; relative to separate molecules; closed-shell steps only)

Start: C=C=NC=C=O
- CC#[N+]C#C[O-]: barrier 275 ± 2 kJ/mol

* * *

Start: NCC(O)(F)F
- F.NCC(=O)F: barrier 185 ± 2 kJ/mol
- F.N/C=C(/O)F: barrier 288 ± 2 kJ/mol
- NC1OC1(F)F.[H][H]: barrier 315 ± 2 kJ/mol
- NC=C(F)F.O: barrier 381 ± 2 kJ/mol
- CN.O=C(F)F: barrier 405 ± 2 kJ/mol

* * *

Start: N=C(Cl)C(C=O)NN
- N=C(Cl)/C(=C/O)NN: barrier 174 ± 2 kJ/mol
- Cl.N#CC(C=O)NN: barrier 175 ± 2 kJ/mol
- Cl.N=C1NNC1C=O: barrier 188 ± 2 kJ/mol
- Cl.N=C=C(C=O)NN: barrier 209 ± 2 kJ/mol
- NN/C(C=O)=C(/N)Cl: barrier 228 ± 2 kJ/mol
- N=C(Cl)/C(=C\O)NN: barrier 267 ± 3 kJ/mol
- N[C@@]1(Cl)NN[C@H]1C=O: barrier 267 ± 2 kJ/mol

* * *

Start: C/C=N/SC1=NSCO1
- CC#N.S=C1NSCO1: barrier 159 ± 3 kJ/mol
- C=CNSC1=NSCO1: barrier 281 ± 3 kJ/mol
- C/C=N/S/C=N/SC=O: barrier 296 ± 3 kJ/mol
- C/C=N/SC1N=[S+][CH-]O1: barrier 304 ± 3 kJ/mol

* * *

Start: S=C=NN=C=C1COCO1
- N#CC1(N=C=S)COCO1: barrier 42 ± 3 kJ/mol

* * *

Start: CCC1NS1.N#C/C=C\Cl
- CCC1SN1C(=N)/C=C\Cl: barrier 205 ± 3 kJ/mol

* * *

Start: COC1=NOCCN1
- CN1OCCNC1=O: barrier 235 ± 2 kJ/mol
- C=C.COC(=N)N=O: barrier 288 ± 3 kJ/mol
- C=CONC(=N)OC: barrier 366 ± 3 kJ/mol

* * *

Start: N/C=C\C=N\O.OC(F)CCBr
- N[C@@H](C/C=N/O)O[C@H](F)CCBr: barrier 147 ± 4 kJ/mol

* * *

Start: N#C[C@@]1(N)C[C@H]1O
- N#CC(=N)CCO: barrier 216 ± 2 kJ/mol

* * *

Start: CCOC(=C=O)ON
- C=C.NOC(=O)C=O: barrier 147 ± 2 kJ/mol
- NOC1(C=O)CCO1: barrier 213 ± 9 kJ/mol

* * *

Start: CCNC(=S)C(C)C#CS
- CCNC(=S)C(C)C=C=S: barrier 191 ± 3 kJ/mol
- CC/N=C(\S)C(C)C#CS: barrier 318 ± 3 kJ/mol
- C=C.CC(C#CS)C(N)=S: barrier 365 ± 3 kJ/mol
- CCC#CS.CCN=C=S: barrier 381 ± 3 kJ/mol

* * *

Start: C#CC(=O)CN=O
- C=NOC=C=C=O: barrier 125 ± 2 kJ/mol
- C#CC(=O)ON=C: barrier 194 ± 2 kJ/mol
- C#CC(=O)/C=N\O: barrier 231 ± 2 kJ/mol
- C#C/C(O)=C/N=O: barrier 239 ± 2 kJ/mol
- C#C/C(O)=C\N=O: barrier 246 ± 2 kJ/mol